Calculated reactions, lowest barriers found (electronic energies, gas phase; products apart; closed-shell steps only; from a machine-learned potential)

product, barrier, reaction energy (kcal/mol)

From CC[C@H](C)OC[C@H](C)CN
C/C=C/C.CC(CN)CO	71.1 ± 0.7	16.0 ± 0.7
C=CCC.CC(CN)CO	71.8 ± 0.7	18.5 ± 0.7
CC(C=O)CN.CCCC	91.8 ± 2.1	5.7 ± 0.7
CC(C)COCC(C)CN	132.1 ± 0.8	1.2 ± 0.7